Loss of methylamine, calculated reaction energy and barrier (electronic energies, gas phase; products apart; closed-shell steps only; machine-learned potential, ±0.6 kcal/mol)

reaction energy, barrier in kcal/mol
C/N=C/[C@H](N)[C@H](N)NC → C/N=C/C(N)C=N.CN: 19.9, 54.4
CNN(C)C=O → C=NC=O.CN: 10.6, 67.0
CCCC(C)OCN → CCCC(C)=O.CN: 4.5, 68.2
C#CC(C)(CC)NC → C#CC(=C)CC.CN: 17.7, 71.4
BOP[C@]1(C)CC[C@@H]1NC → BOPC1(C)C=CC1.CN: 25.1, 76.7
C/C=N/CN(C)NC → C=NC/N=C/C.CN: -0.2, 76.9
CO[C@H]1CC[C@@H](N)O1 → CN.O=CCCC=O: 18.9, 88.4